Isomers, calculated energies in kcal/mol (electronic energies, gas phase; best shapes found; machine-learned potential)

C=CCC([O-])c1ccc(N)cc1  0.0
C=CCC(O)c1[c-]cc(N)cc1  16.4 ± 0.8
C=CC[C-](O)c1ccc(N)cc1  19.9 ± 0.8
Nc1ccc(C2C[CH-]CO2)cc1  24.4 ± 0.8

O=NC1=C(Cl)OSCC1  0.0
ClC12ON=C1CCSO2  1.0 ± 0.6
O=[N+]=C(CC[S-])C(=O)Cl  7.9 ± 2.1

NC(=O)C(Cl)CCC1CC1  0.0
N=C(O)C(Cl)CCC1CC1  12.4 ± 0.7
N/C(O)=C(\Cl)CCC1CC1  23.1 ± 0.7

C=CC(=C)CC([O-])CC  0.0
C=CC(=C)[CH-]C(O)CC  6.6 ± 0.4
C=C1[CH-]COC(CC)C1  6.9 ± 0.4
[CH2-]/C=C1\COC(CC)C1  7.4 ± 0.4
[CH2-]/C=C1/COC(CC)C1  7.4 ± 0.4
[CH-]=C(C=C)CC(O)CC  13.6 ± 0.4